Computed reactions and their energies (electronic energies, gas phase; products apart; closed-shell steps only; from a machine-learned potential, ±3 kJ/mol)

From CC/C(=N/CO)C(C)C

| product | reaction energy (kJ/mol) |
|---|---|
| C=NC(CC)=C(C)C.O | 59 |
| C=NC(O)(CC)C(C)C | -5 |
| C/C=C(/NCO)C(C)C | 12 |
| C=O.CCC.CCC#N | 84 |
| CC/C(=N/C=O)C(C)C.[H][H] | 68 |
| CCC(NCO)=C(C)C | 7 |